Addition, calculated reaction energy (gas phase, electronic energies; relative to separate molecules; closed-shell steps only)

(reaction energy; kJ/mol)
C=C(N)[SiH3].C=N/C(Cl)=C\F | C=C(N)[SiH2]C(F)/C(Cl)=N\C | -145 ± 3
C#CC/C=C/CCl.NO | C=C(C/C=C/CCl)ON | -138 ± 3
Br.OB(O)/C=C/CCl | OB(O)C(Br)CCCl | -90 ± 3
C=CCCl.C=P | C=PC(C)CCl | -119 ± 2
C#N.C=CCCl | C=NC/C=C/Cl | -4 ± 2
CBC.CS(=O)(=O)/C=C/CCl | CB(C)OS(C)(=O)=CCCCl | -87 ± 3
Cl.N#Cc1ccc(/C=C/CCl)cc1 | N#CC1=CC=C(/C=C/CCl)CC1Cl | +51 ± 4
Cl.F/C=C\CCl | FCC(Cl)CCl | -78 ± 2
N#COC(S)S.O=C1CCC1O | N=C(OC(S)S)OC1CCC1=O | -116 ± 4
C1=CCC=C1.CC#C/C=C/CCl | CC#C[C@@H](/C=C/Cl)[C@@H]1C=CCC1 | -70 ± 4